Calculated relative energies of isomers, kcal/mol (gas phase, no zero-point energy; best shapes found; ±0.7 kcal/mol)

isomer,energy
CC#C/C(=C\S)SC,0
CC#CC1(SC)CS1,4
C=C=C=C(CS)SC,12

---

isomer,energy
C/C=N/C#CC(=O)F,0
C=CNC#CC(=O)F,3
C/C=N/C(F)=C=C=O,4
CC1N=C=C=C(F)O1,48

---

isomer,energy
C=C[C@@H]1OC[C@H](S(C)(=O)=O)S1,0
C=CC(S)O/C=C/S(C)(=O)=O,17
C=CC(S)O/C=C/S(=C)(=O)O,65

---

isomer,energy
C=CCC1CC=C(Cl)OC1,0
C=CCC(C=O)C/C=C\Cl,6
C=CCC(C=O)C/C=C/Cl,7
C=CC/C=C/OC(Cl)C=C,23
C=CCC/C=[O+]\[C-](Cl)C=C,65